Calculated barriers for different R in [R]c1cccc([O-])c1 ([1,2] hydrogen shift) (electronic energies, gas phase; closed-shell steps only; lowest routes found; machine-learned potential)

R = formyl: O=Cc1cccc([O-])c1 → O=CC1=CC(=O)C[C-]=C1

barrier, eV
Nc1cccc([O-])c1 → NC1=CC(=O)C[C-]=C1: 3.11 ± 0.02
CC(=O)Oc1cccc([O-])c1 → CC(=O)OC1=CC(=O)C[C-]=C1: 3.19 ± 0.02
[O-]c1cccc(Cl)c1 → O=C1C=C(Cl)C=[C-]C1: 3.20 ± 0.02
[O-]c1cccc(C(F)F)c1 → O=C1C=C(C(F)F)C=[C-]C1: 3.33 ± 0.03
O=Cc1cccc([O-])c1 → O=CC1=CC(=O)C[C-]=C1: 3.40 ± 0.02
COCc1cccc([O-])c1 → COCC1=CC(=O)C[C-]=C1: 3.42 ± 0.02